[1,3] shift of a group, calculated (electronic energies, gas phase; closed-shell steps only; machine-learned potential, ±2 kJ/mol)

(reaction energy; kJ/mol)
CNC(=C=NO)SC → CNC(O)(C#N)SC: -238
C[SiH](C=O)NC=O → C[SiH](C=O)OC=N: +16
COCC/[O+]=C(/C)O[B-](F)(F)F → COCCOC(C)(F)OB(F)F: +89
C=C(C)C#CCCl → C=C=C(Cl)C(=C)C: -4
C=C=NC(=O)Cl → N#CCC(=O)Cl: -107